Computed reactant, transition state and product (gas phase, electronic energies; from a machine-learned potential, ±0.7 kcal/mol)

CC(=O)N[C@H]1CC[C@@H]1CC(=O)O → CC(=O)N[C@H]1CC[C@@H]1C.O=C=O (loss of carbon dioxide)

Reactant (Å):
C 0.374 -2.225 0.856
C -0.522 -1.312 1.727
C -0.165 -0.169 0.769
C 0.160 -1.230 -0.307
N -1.170 0.833 0.499
C -0.927 1.876 -0.317
C -2.047 2.860 -0.513
O 0.159 2.030 -0.873
C 1.254 -0.991 -1.340
C 2.532 -0.486 -0.704
O 3.439 -1.213 -0.387
O 2.590 0.831 -0.474
H 1.408 -2.209 1.197
H 0.056 -3.252 0.704
H -0.278 -1.185 2.779
H -1.572 -1.591 1.624
H 0.749 0.324 1.099
H -0.770 -1.480 -0.821
H -2.081 0.732 0.908
H -2.982 2.534 -0.063
H -1.750 3.810 -0.072
H -2.189 3.019 -1.578
H 0.903 -0.274 -2.081
H 1.490 -1.928 -1.839
H 1.743 1.262 -0.705

Transition state (Å), 78.9 kcal/mol above it:
C 0.431 -2.131 0.825
C -0.505 -1.269 1.703
C -0.202 -0.091 0.769
C 0.207 -1.108 -0.319
N -1.278 0.833 0.508
C -1.128 1.857 -0.365
C -2.298 2.798 -0.500
O -0.093 2.008 -1.000
C 1.289 -0.731 -1.305
C 2.954 -0.554 -0.455
O 3.387 -1.578 -0.053
O 3.217 0.670 -0.528
H 1.453 -2.111 1.192
H 0.140 -3.159 0.634
H -0.265 -1.153 2.757
H -1.543 -1.585 1.596
H 0.680 0.462 1.103
H -0.697 -1.394 -0.863
H -2.142 0.727 1.006
H -3.207 2.413 -0.043
H -2.036 3.743 -0.028
H -2.472 2.989 -1.555
H 0.900 0.091 -1.939
H 1.598 -1.520 -1.984
H 2.021 0.360 -1.066

Product (Å), at -2.1 kcal/mol:
C 0.384 -1.995 0.716
C -0.501 -1.109 1.621
C -0.343 0.003 0.576
C 0.013 -1.075 -0.471
N -1.462 0.882 0.365
C -1.339 2.052 -0.318
C -2.609 2.850 -0.485
O -0.271 2.437 -0.758
C 1.043 -0.748 -1.526
C 4.394 -0.795 0.327
O 4.170 -1.915 0.535
O 4.613 0.324 0.121
H 1.439 -1.898 0.972
H 0.133 -3.050 0.639
H -0.176 -0.903 2.638
H -1.526 -1.482 1.637
H 0.535 0.618 0.776
H -0.913 -1.434 -0.926
H -2.377 0.570 0.634
H -3.478 2.373 -0.037
H -2.464 3.828 -0.031
H -2.787 3.000 -1.547
H 0.681 0.039 -2.188
H 1.292 -1.623 -2.125
H 1.958 -0.379 -1.061

Bond lengths, start to saddle to product (Å; atoms in order): C9-C10 1.51, 1.88, 3.83; O12-H25 0.98, 1.35, 2.99; C9-H25 2.39, 1.34, 1.09


C=CC1=C([SiH2]C)CC1 → C/C=C1/CC/C1=[SiH]/C ([1,5] hydrogen shift)

Reactant (Å):
C -1.839 -0.620 1.703
C -2.016 -0.797 0.389
C -1.074 -0.369 -0.632
C 0.269 -0.163 -0.659
Si 1.653 -0.373 0.553
C 2.016 1.211 1.473
C 0.240 0.253 -2.130
C -1.293 -0.011 -2.085
H -2.564 -0.977 2.420
H -0.969 -0.107 2.089
H -2.922 -1.279 0.038
H 2.858 -0.787 -0.201
H 1.305 -1.441 1.515
H 2.842 1.078 2.171
H 2.284 2.006 0.777
H 1.143 1.540 2.037
H 0.517 1.290 -2.328
H 0.799 -0.396 -2.804
H -1.633 -0.832 -2.719
H -1.923 0.861 -2.267

Transition state (Å), 34.9 kcal/mol above it:
C -1.105 -0.659 1.589
C -1.783 -0.655 0.346
C -1.117 -0.096 -0.738
C 0.251 0.202 -0.819
Si 1.451 -0.153 0.467
C 1.810 1.053 1.851
C 0.198 0.205 -2.349
C -1.338 -0.040 -2.235
H -1.474 -1.321 2.366
H -0.791 0.300 1.983
H -2.620 -1.318 0.174
H 2.753 -0.637 -0.059
H 0.175 -1.071 1.282
H 2.347 0.555 2.659
H 2.446 1.854 1.473
H 0.911 1.508 2.260
H 0.489 1.142 -2.821
H 0.744 -0.612 -2.822
H -1.701 -0.961 -2.688
H -1.950 0.792 -2.577

Product (Å), at +17.2 kcal/mol:
C -1.332 -0.567 1.777
C -1.788 -0.435 0.360
C -0.976 -0.204 -0.680
C 0.476 -0.067 -0.868
Si 1.857 0.455 0.014
C 1.927 1.036 1.778
C 0.313 -0.354 -2.370
C -1.222 -0.181 -2.179
H -1.878 -1.358 2.290
H -1.492 0.352 2.344
H -2.846 -0.558 0.155
H 3.138 0.511 -0.710
H -0.269 -0.808 1.817
H 2.479 0.335 2.405
H 2.433 1.999 1.833
H 0.926 1.149 2.185
H 0.799 0.331 -3.061
H 0.578 -1.378 -2.631
H -1.863 -0.962 -2.583
H -1.567 0.790 -2.531

Bond lengths, start to saddle to product (Å; atoms in order): Si5-H13 1.48, 1.77, 3.06; C1-H13 3.25, 1.38, 1.09